Lowest calculated barriers found (gas phase, electronic energies; reactants and products apart; closed-shell steps only; machine-learned potential)

Reactant: COCC(F)(C=O)OC
Product: C=O.COC/C(F)=C\O
Barrier: 63 ± 1 kcal/mol
Reaction energy: 23 ± 1 kcal/mol

Reactant: COCC(F)(C=O)OC
Product: COCC(=C=O)OC.F
Barrier: 66 ± 1 kcal/mol
Reaction energy: 24 ± 1 kcal/mol

Reactant: COCC(F)(C=O)OC
Product: CF.COCC(=O)C=O
Barrier: 79 ± 1 kcal/mol
Reaction energy: 12 ± 1 kcal/mol

Reactant: C=C=C(Cl)/C(CS)=N\C
Product: C=C/C(Cl)=C(/CS)N=C
Barrier: 26 ± 1 kcal/mol
Reaction energy: -15 ± 1 kcal/mol

Reactant: CC1CN1CS
Product: CC1C[NH+]1C[S-]
Barrier: 33 ± 1 kcal/mol
Reaction energy: 20 ± 1 kcal/mol

Reactant: CC1CN1CS
Product: C=NCC(C)S
Barrier: 63 ± 1 kcal/mol
Reaction energy: -14 ± 1 kcal/mol

Reactant: CC1CN1CS
Product: C=CCNCS
Barrier: 67 ± 1 kcal/mol
Reaction energy: -8 ± 1 kcal/mol

Reactant: CC1CN1CS
Product: CC(S)N1CC1
Barrier: 79 ± 1 kcal/mol
Reaction energy: 0 ± 1 kcal/mol

Reactant: CC1CN1CS
Product: C=C.C=NCS
Barrier: 87 ± 1 kcal/mol
Reaction energy: 16 ± 1 kcal/mol

Reactant: C=C1CNSC=C1OC
Product: C=C=C(C=S)OC.C=N
Barrier: 65 ± 1 kcal/mol
Reaction energy: 48 ± 1 kcal/mol

Reactant: C=C1CNSC=C1OC
Product: COC1=C2CNSC1C2
Barrier: 74 ± 1 kcal/mol
Reaction energy: 45 ± 1 kcal/mol

Reactant: C=C1CNSC=C1OC
Product: C=C(C=N)C(C=S)OC
Barrier: 77 ± 1 kcal/mol
Reaction energy: 13 ± 1 kcal/mol

Reactant: C=C1CNSC=C1OC
Product: COC1=CSN2CC12C
Barrier: 82 ± 1 kcal/mol
Reaction energy: 13 ± 1 kcal/mol

Reactant: C=C1CNSC=C1OC
Product: C=C/C(=C\SN=C)OC
Barrier: 100 ± 2 kcal/mol
Reaction energy: 16 ± 1 kcal/mol

Reactant: CC[C@H]1ON(C)[C@@H](P)C1(C)C
Product: C=N[C@@H](P)C(C)(C)[C@H](O)CC
Barrier: 53 ± 1 kcal/mol
Reaction energy: -23 ± 1 kcal/mol

Reactant: CC[C@H]1ON(C)[C@@H](P)C1(C)C
Product: CC[C@H]1O[C@@H](N(C)P)C1(C)C
Barrier: 67 ± 1 kcal/mol
Reaction energy: -19 ± 1 kcal/mol

Reactant: CC[C@H]1ON(C)[C@@H](P)C1(C)C
Product: CCC(ONC)C(C)(C)C=P
Barrier: 79 ± 1 kcal/mol
Reaction energy: 16 ± 1 kcal/mol

Reactant: CC[C@H]1ON(C)[C@@H](P)C1(C)C
Product: CCC(ON(C)C=P)C(C)C
Barrier: 81 ± 2 kcal/mol
Reaction energy: 11 ± 1 kcal/mol

Reactant: CCC1SC(C)=C1C
Product: CC/C=C(/C)C(C)=S
Barrier: 33 ± 1 kcal/mol
Reaction energy: 3 ± 1 kcal/mol

Reactant: CCC1SC(C)=C1C
Product: C=C=C(C)C(S)CC
Barrier: 80 ± 2 kcal/mol
Reaction energy: 19 ± 1 kcal/mol

Reactant: CCC1SC(C)=C1C
Product: CCC1SC1=C(C)C
Barrier: 95 ± 1 kcal/mol
Reaction energy: 7 ± 1 kcal/mol

Reactant: CC(C)[C@]1(CN)CC[C@@H]1O
Product: CC(C)C(CN)CCC=O
Barrier: 77 ± 1 kcal/mol
Reaction energy: -10 ± 1 kcal/mol

Reactant: CC(C)[C@]1(CN)CC[C@@H]1O
Product: C=N.CC(C)[C@@H]1CC[C@@H]1O
Barrier: 106 ± 1 kcal/mol
Reaction energy: 23 ± 1 kcal/mol

Reactant: CC#C/C(C)=C\COC
Product: C=CC(C)C#CC.C=O
Barrier: 52 ± 1 kcal/mol
Reaction energy: 15 ± 1 kcal/mol

Reactant: CNOC=O.NB1CCC1S
Product: CNOB(N)CCC(S)C=O
Barrier: 36 ± 1 kcal/mol
Reaction energy: -46 ± 1 kcal/mol

Reactant: CC(P)(S)CC(F)=C=S
Product: C[C@]1(P)C[C@@](F)(C=S)S1
Barrier: 29 ± 2 kcal/mol
Reaction energy: -15 ± 1 kcal/mol

Reactant: CC(P)(S)CC(F)=C=S
Product: CC1(CC(F)=C=S)[PH3]S1
Barrier: 40 ± 1 kcal/mol
Reaction energy: 27 ± 1 kcal/mol

Reactant: CC(P)(S)CC(F)=C=S
Product: CC(=P)CC(F)=C=S.S
Barrier: 59 ± 1 kcal/mol
Reaction energy: 18 ± 1 kcal/mol

Reactant: CC(P)(S)CC(F)=C=S
Product: CC(P)(S)C=C=C=S.F
Barrier: 72 ± 1 kcal/mol
Reaction energy: 12 ± 1 kcal/mol

Reactant: NNC/C(Br)=N\C=S
Product: NN/C=C(Br)\N=C/S
Barrier: 28 ± 1 kcal/mol
Reaction energy: 0 ± 1 kcal/mol

Reactant: NNC/C(Br)=N\C=S
Product: NN/C=C(Br)/N=C\S
Barrier: 29 ± 1 kcal/mol
Reaction energy: 2 ± 1 kcal/mol

Reactant: NNC/C(Br)=N\C=S
Product: BrC1=NCSNNC1
Barrier: 54 ± 1 kcal/mol
Reaction energy: -1 ± 1 kcal/mol

Reactant: C=NC(=N)OC.CCOPO
Product: CCOP(O)N(C)C(=N)OC
Barrier: 33 ± 1 kcal/mol
Reaction energy: -44 ± 1 kcal/mol

Reactant: C=NC(=N)OC.CCOPO
Product: C=NC(NP(O)OCC)OC
Barrier: 48 ± 1 kcal/mol
Reaction energy: -27 ± 1 kcal/mol